Calculated reactions and barriers (gas phase, no zero-point energy; products apart; ±0.5 kcal/mol)

C1[C:3](C(=[O:1])[OH:2])([SH:4])[O:5]1>>C([C:3](C([OH:1])=[O:2])=[S:4])[OH:5]
broken O2–H6, C3–O5, S4–H7; formed O1–H7, O5–H6
barrier 24.8 kcal/mol   reaction energy -14.2 kcal/mol

O[C:2](C1([SH:3])CO1)=[O:1]>>O[C:2]1([OH:1])C2(CO2)[S:3]1
broken S3–H4; formed O1–H4, C2–S3
barrier 36.8 kcal/mol   reaction energy 29.4 kcal/mol

O=[C:1](C1([SH:3])CO1)[OH:2]>>O=[C:1]1C2(CO2)[S:3]1.[OH2:2]
broken C1–O2, S3–H4; formed C1–S3, O2–H4
barrier 49.6 kcal/mol   reaction energy 39.8 kcal/mol